Isomers, calculated energies in kJ/mol (gas phase, electronic energies; best shapes found; machine-learned potential, ±2 kJ/mol)

isomer,energy
N=C(F)C(=O)NO,0
N=C(F)/C(O)=N\O,33
N=C(F)/C(O)=[NH+]/[O-],46
[NH2+]=C(F)/C([O-])=N/O,82

isomer,energy
C/N=C1/CSCO1,0
NCC1=CSCO1,29
C1OC2(CN2)CS1,81
OCSCC1=NC1,147
[CH2-]/[NH+]=C1\CSCO1,191

isomer,energy
NC(=O)C(O)F,0
NC(O)(F)C=O,60
N=C(F)C(O)O,83
N[C@]1(F)O[C@@H]1O,134

isomer,energy
C/C(N)=C(\Cl)C#N,0
CC(=N)C(Cl)C#N,25
CC(=N)C(Cl)=C=N,117
C=C(N)C(Cl)=C=N,131
C=C([NH3+])[C-](Cl)C#N,207

isomer,energy
C=C/C=C/NC,0
C=C/C=C\NC,9
C=CC/C=N/C,9
CNC1C=CC1,71
CN1[C@H]2CC[C@H]21,108

isomer,energy
O=C1CSCCO1,0
O=C1COCCS1,41
O=CC1OCCS1,79
C1CSC2(CO2)O1,152
C=CSC1(O)CO1,192